Calculated barriers (gas phase, no zero-point energy; relative to separate molecules; closed-shell steps only; from a machine-learned potential)

**N=C1COCCS1**
  C=C(N)SCC=O   activation energy 264 ± 2 kJ/mol
  N#CCOCCS   activation energy 266 ± 2 kJ/mol
  C=CSC(=N)CO   activation energy 330 ± 2 kJ/mol
  N=CCOCC=S   activation energy 350 ± 2 kJ/mol
  COCCSC#N   activation energy 458 ± 2 kJ/mol

* * *

**C[C@@H]1CC[C@@]12CN2**
  CC1CCCC1=N   activation energy 259 ± 9 kJ/mol
  C/N=C1/CCC1C   activation energy 269 ± 2 kJ/mol
  CCCCC1=NC1   activation energy 318 ± 9 kJ/mol
  CNC1=CCC1C   activation energy 404 ± 2 kJ/mol

* * *

**CO[C@@H]1C(=N)[C@H]2N=C2N1N**
  CO[C@@H](N=N)C(=N)[C@@H]1[C]N1   activation energy 211 ± 9 kJ/mol
  COC1=C([NH-])C2N=C2N1[NH3+]   activation energy 267 ± 3 kJ/mol  ([1,3] hydrogen shift)

* * *

**C/C(O)=N/C=O.C1C[Si]12CC2**
  C=C.CC12CC[Si-](OC=N1)[OH+]2   activation energy 79 ± 3 kJ/mol

* * *

**CC(C)C(Br)CO**
  Br.CC(C)=CCO   activation energy 213 ± 2 kJ/mol  (loss of hydrogen bromide)
  Br.CC(C)/C=C/O   activation energy 225 ± 2 kJ/mol  (loss of hydrogen bromide)
  Br.CC(C)/C=C\O   activation energy 226 ± 2 kJ/mol  (loss of hydrogen bromide)
  Br.CC(C)CC=O   activation energy 233 ± 2 kJ/mol  (loss of hydrogen bromide)
  CC(C)C(O)CBr   activation energy 238 ± 2 kJ/mol
  CC(C)(Br)CCO   activation energy 259 ± 2 kJ/mol
  C=C(Br)C(C)C.O   activation energy 310 ± 2 kJ/mol  (loss of water)
  CC(C)C(Br)C=O.[H][H]   activation energy 402 ± 2 kJ/mol  (loss of hydrogen)
  C=O.CC(C)CBr   activation energy 403 ± 2 kJ/mol  (loss of formaldehyde)
  CC(C)CC(O)Br   activation energy 485 ± 2 kJ/mol
  C[C@@H]1COC[C@@H]1Br.[H][H]   activation energy 488 ± 2 kJ/mol  (loss of hydrogen)

* * *

**O=C=C1NCNC/C1=C/S**
  O=CC1=C(C=S)CNCN1   activation energy 52 ± 3 kJ/mol  ([1,5] hydrogen shift)
  O=C=C1[NH2+]CNC/C1=C/[S-]   activation energy 131 ± 3 kJ/mol  ([1,5] hydrogen shift)
  C=NC/C(=C/S)C(N)=C=O   activation energy 268 ± 3 kJ/mol

* * *

**[O-]C(F)(CC1CC1)OO**
  F.[O-]/C(=C\C1CC1)OO   activation energy 54 ± 3 kJ/mol  (loss of hydrogen fluoride)
  O=C([O-])F.[CH2+]C1CC1.[OH-]   activation energy 167 ± 3 kJ/mol
  [CH2-]C(CF)CC(=O)OO   activation energy 211 ± 3 kJ/mol

* * *

**C#CC(C)(N)C(S)=C(C)C**
  C=C=C(C)N.CC(C)=C=S   activation energy 216 ± 3 kJ/mol
  C=C1SC(=C(C)C)C1(C)N   activation energy 253 ± 3 kJ/mol
  C#CC(C)N.CC(C)=C=S   activation energy 396 ± 3 kJ/mol

* * *

**C[Si](C)(C)[C@@H]1C=CC2=CC=C[C@H]21**
  C[Si](C)(C)C1C=CC2=C1CC=C2   activation energy 103 ± 4 kJ/mol  ([1,5] hydrogen shift)
  C[Si](C)(C)[C@@H]1C=C[C@H]2C=CC=C21   activation energy 110 ± 4 kJ/mol  ([1,5] hydrogen shift)
  C[Si](C)(C)C1=CC=C2CC=CC21   activation energy 290 ± 4 kJ/mol  ([1,5] hydrogen shift)

* * *

**CC1CN=C=CO1**
  C=CC.N#CC=O   activation energy 104 ± 2 kJ/mol  (retro-[4+2] cycloaddition)
  C#CN=C.CC=O   activation energy 164 ± 2 kJ/mol  (retro-[4+2] cycloaddition)

* * *

**O=C1C(=O)[C@@H]2C=N[C@H]12**
  O=C1C(=O)N2C=CC12   activation energy 103 ± 2 kJ/mol  ([1,3] shift of a group)
  O=C=C/C=N\C=C=O   activation energy 113 ± 2 kJ/mol
  C#N.O=C1C=CC1=O   activation energy 169 ± 9 kJ/mol  (retro-[2+2] cycloaddition)
  O=C=C1O[C@@H]2N=C[C@H]12   activation energy 218 ± 3 kJ/mol  ([3,3] sigmatropic shift)

* * *

**C1=NC2(CC2)OC1**
  CCc1ncco1   activation energy 218 ± 2 kJ/mol
  O=CCN=C1CC1   activation energy 282 ± 2 kJ/mol
  OC/C=N\C1=CC1   activation energy 335 ± 2 kJ/mol